Calculated reaction energies (gas phase, no zero-point energy; machine-learned potential, ±0.7 kcal/mol)

**C=COC(/C=C\C#N)OC**

| product | reaction energy (kcal/mol) |
|---|---|
| CO/C=C/C(C#N)CC=O | -13.1 |